Lowest calculated barriers found (electronic energies, gas phase; reactants and products apart; closed-shell steps only; ±0.8 kcal/mol)

# CCN(O)C1=CCPNC1=O
→ CCN(O)C1=CCPN=C1O: Ea = 44.5 kcal/mol, ΔE = +13.9 kcal/mol
→ C=C.O=C1NPCC/C1=N\O: Ea = 54.0 kcal/mol, ΔE = +15.2 kcal/mol
→ C/C=N/C1=CCPNC1=O.O: Ea = 61.0 kcal/mol, ΔE = -26.4 kcal/mol
→ CCN(O)/C(C=O)=C/CP=N: Ea = 71.5 kcal/mol, ΔE = +36.2 kcal/mol
→ CCN=O.OC1=C=CCPN1: Ea = 76.4 kcal/mol, ΔE = +74.6 kcal/mol
→ CCN(O)C1=CCP2NC12O: Ea = 85.2 kcal/mol, ΔE = +28.5 kcal/mol


# NO/C(=C/F)C(O)S
→ NO/C(C=S)=C/F.O: Ea = 43.6 kcal/mol, ΔE = +9.1 kcal/mol
→ NO/C(C=O)=C/F.S: Ea = 48.0 kcal/mol, ΔE = +13.6 kcal/mol
→ NO[C@]1(CF)S[C@H]1O: Ea = 50.2 kcal/mol, ΔE = -7.3 kcal/mol


# C#Cc1cnn[nH]1.CC1=C(Br)CP1
→ CC1=PCC1(Br)/C=C/c1cnn[nH]1: Ea = 22.4 kcal/mol, ΔE = -41.3 kcal/mol
→ C#C[C@]12C=NN(N1)[C@]1(C)PC[C@]21Br: Ea = 40.9 kcal/mol, ΔE = +17.7 kcal/mol